[R]C=C with isoprene ([4+2] cycloaddition): calculated barriers against R (electronic energies, gas phase; relative to separate molecules; lowest routes found; machine-learned potential, ±0.6 kcal/mol)

R = acetoxy: C=CC(=C)C.C=COC(C)=O → CC(=O)OC1CCC=C(C)C1

| R | barrier (kcal/mol) | reaction energy (kcal/mol) |
|---|---|---|
| methoxycarbonyl | 18.8 | -43.8 |
| cyano | 20.0 | -45.2 |
| trifluoromethyl | 21.4 | -48.3 |
| bromo | 23.5 | -48.4 |
| dimethylamino | 26.0 | -37.6 |
| acetoxy | 27.1 | -46.7 |